Easiest reactions found, calculated (gas phase, electronic energies; reactants and products apart; closed-shell steps only)

reaction, barrier, reaction energy (kJ/mol)
C=CBOC.CC1N=C1C#N>>COB[C@@H](C)[C@]1(C#N)N=C1C,112 ± 3,-140 ± 3
C=CBOC.CC1N=C1C#N>>C=CB(N/C(C#N)=C\C)OC,156 ± 9,-329 ± 3
C=CBOC.CC1N=C1C#N>>C=CB(OC)N1C(=C=N)C1C,195 ± 3,-91 ± 3
C=CBOC.CC1N=C1C#N>>C=CB(N=C=C1NC1C)OC,231 ± 3,-96 ± 3
C#CSNC#CCC>>CCC(=C=N)C=C=S,54 ± 2,-177 ± 2
CC(=O)OCC(=O)CBr>>CC1(O)OC/C(=C/Br)O1,227 ± 3,75 ± 3
CC(=O)OCC(=O)CBr>>CC1(O)OC/C(=C\Br)O1,228 ± 3,68 ± 3
CC(=O)OCC(=O)CBr>>C=C1OCC(O)(CBr)O1,235 ± 3,86 ± 3
CC(=O)OCC(=O)CBr>>CC(=O)OC/C(O)=C\Br,282 ± 3,37 ± 3
CC(=O)OCC(=O)CBr>>C=C(O)OCC(=O)CBr,319 ± 3,118 ± 3
CC(=O)OCC(=O)CBr>>C=C=O.O=C(CO)CBr,320 ± 3,162 ± 3
C[C@@]1(O)CC(=S)[C@@]1(O)CF>>C=C1CC(=S)C1(O)CF.O,290 ± 3,83 ± 3
C[C@@]1(O)CC(=S)[C@@]1(O)CF>>CC(=O)C(O)(CF)C(C)=S,327 ± 3,-69 ± 3